[R]COCOC: computed barriers against R (gas phase, electronic energies; products apart; closed-shell steps only; lowest routes found)

R = carboxymethyl: COCOCCC(=O)O → COC.O=CCC(=O)O

R,barrier / kcal/mol,reaction energy / kcal/mol
trifluoromethoxy,72.1 ± 0.7,+4.7 ± 0.7
fluoro,72.4 ± 0.4,+3.5 ± 0.4
difluoromethyl,73.8 ± 0.6,+16.9 ± 0.6
carboxymethyl,74.0 ± 0.4,+12.0 ± 0.4
hydroxy,74.2 ± 0.3,-3.5 ± 0.2
mercapto,75.2 ± 0.4,+7.0 ± 0.4
4-pyridyl,75.8 ± 0.8,+10.1 ± 0.8
dimethylphosphino,75.9 ± 0.6,+12.1 ± 0.6
fluoromethyl,75.9 ± 0.5,+13.8 ± 0.5
chloromethyl,76.0 ± 0.5,+14.5 ± 0.5
silyl,76.3 ± 0.4,+18.2 ± 0.4
2-furyl,76.4 ± 0.4,+8.6 ± 0.4
phenyl,76.6 ± 0.5,+8.6 ± 0.5
cyanomethyl,77.0 ± 0.6,+15.7 ± 0.6
amino,77.4 ± 0.4,-3.2 ± 0.4
ethyl,77.6 ± 0.3,+10.2 ± 0.3
hydroxymethyl,78.4 ± 0.3,+12.1 ± 0.3
oxiranyl,78.4 ± 0.3,+12.5 ± 0.3
methyl,79.5 ± 0.2,+11.7 ± 0.2
benzyl,79.6 ± 0.5,+12.4 ± 0.5
aminomethyl,79.8 ± 0.5,+12.0 ± 0.5
phenoxy,80.5 ± 0.5,-0.9 ± 0.5
ethynyl,89.1 ± 0.3,+14.2 ± 0.3